Lowest calculated barriers found (electronic energies, gas phase; reactants and products apart; closed-shell steps only; machine-learned potential)

{
  "reactant": "C[BH-]1[SH+]C1(C)C(N)=O",
  "reactions_kcal_mol": [
    {
      "product": "CBSC(C)C(=N)O",
      "barrier": 69.5,
      "reaction_energy": -2.2,
      "error": 0.6
    },
    {
      "product": "CB1SC1(C)C(N)=O.[H][H]",
      "barrier": 82.7,
      "reaction_energy": 12.3,
      "error": 0.7,
      "type": "loss of hydrogen"
    }
  ]
}

---

{
  "reactant": "CC#CC1=N[C@@H](O)[C@H](C)CC1",
  "reactions_kcal_mol": [
    {
      "product": "CC#CC1=CCC(C)C=N1.O",
      "barrier": 58.6,
      "reaction_energy": 16.9,
      "error": 0.8,
      "type": "loss of water"
    },
    {
      "product": "CC#C/C(CCCC)=N/C=O",
      "barrier": 90.6,
      "reaction_energy": 9.5,
      "error": 0.8
    },
    {
      "product": "C=C(C#CC)/N=C(/O)C(C)C",
      "barrier": 105.5,
      "reaction_energy": 8.9,
      "error": 2.1
    }
  ]
}

---

{
  "reactant": "COCNCS.Cc1nc(=O)o[nH]1",
  "reactions_kcal_mol": [
    {
      "product": "COCNCSC1(O)N=C(C)NO1",
      "barrier": 31.0,
      "reaction_energy": 3.8,
      "error": 0.9,
      "type": "addition"
    },
    {
      "product": "COCNCSC(=O)/N=C(/C)NO",
      "barrier": 33.5,
      "reaction_energy": -3.6,
      "error": 0.9
    }
  ]
}